Addition, calculated (gas phase, electronic energies; relative to separate molecules; closed-shell steps only)

(barrier, reaction energy; kJ/mol)
NN/C=C1\CN1.S=C1SNC1Cl | [S-][C@]1([NH2+]N/C=C2\CN2)SN[C@H]1Cl | 32 ± 4 | 6 ± 4
CC1=NNNC1=N.N#CC1=NNS1 | CC1=NNN=C1NC(=N)C1=NNS1 | 49 ± 4 | -187 ± 4
C/N=C1/CC=N1.ClC1=C=NCN1 | C/N=C1/C[C@H]([C@]2(Cl)C#[N+]CN2)[N-]1 | 71 ± 9 | -40 ± 9
CC#CC1=NC1.COCC1C=C1 | C=C=C(C1=NC1)[C@H]1C[C@@H]1COC | 97 ± 4 | -226 ± 4
C#C/N=C/S.C=CCP | C#CN(C=S)C(C)CP | 97 ± 3 | -122 ± 3
F[C@H]1N[C@H]1N=S.N#CC1BN1 | N=C(S/N=C1/N[C@@H]1F)[C@@H]1BN1 | 101 ± 9 | -90 ± 9
C#CCCC(=O)OP(=O)(O)O.NN | C#CCCC(O)(NN)OP(=O)(O)O | 108 ± 4 | -40 ± 4
O=C(Cc1ccc(Cl)cc1)OP(=O)(O)O.[SiH4] | O=C(Cc1ccc(Cl)cc1)O[PH](O)(O)O[SiH3] | 115 ± 5 | -26 ± 5
C=C1OC2CN12.CC1(F)C=C1S | C[C@]1(SC2=C[C@]2(C)F)O[C@@H]2CN21 | 122 ± 4 | -110 ± 4
C=P.O=C(CCO)OP(=O)(O)O | CPOCCC(=O)OP(=O)(O)O | 123 ± 4 | -143 ± 4
C=P.O=C(CCO)OP(=O)(O)O | CPOP(=O)(O)OC(=O)CCO | 132 ± 4 | -138 ± 4
CC(=O)OP(=O)(O)O.OO | CC(O)(OO)OP(=O)(O)O | 140 ± 3 | -50 ± 3
Cl.O=C(CB(O)O)OP(=O)(O)O | O=P(O)(O)OC(O)(Cl)CB(O)O | 144 ± 4 | 12 ± 4
C=CC1CN=N1.C=NSC=O | C=NSC(O)C/C=C1\CN=N1 | 147 ± 3 | -58 ± 3
N=C1OC(=O)C1=O.NOC(N)Cl | N=C1O[C@](O)(N[C@H](Cl)ON)C1=O | 152 ± 4 | -30 ± 4
C=CC(Br)CS.CC1=COC1=S | C=C[C@H](Br)CS[C@H]1OC(S)=C1C | 154 ± 4 | -66 ± 4
C=C(S)CNC.CSC(=S)C#N | CNCC(=S)CSC(=C=N)SC | 160 ± 4 | 14 ± 4
CC(=O)NCC(=O)OP(=O)(O)O.CC(=O)O | C=C(O)OP(O)(O)(O)OC(=O)CNC(C)=O | 160 ± 5 | 110 ± 5
C#CCCP.CC(=O)c1nnc[nH]1 | CC(O)(C=C=CCP)c1nnc[nH]1 | 164 ± 4 | -50 ± 4
COC(S)=C=S.CS/C(N)=C\O | COC(S)(C=S)O/C=C(/N)SC | 165 ± 4 | -81 ± 4
C=C=NC(=O)O.CCOP(F)F | C=C(N=C(O)O)C(C)OP(F)F | 205 ± 4 | -100 ± 4
C=CC(F)C=S.O=C1C(F)N1O | C=C[C@H](F)CSON1C(=O)[C@H]1F | 215 ± 4 | -33 ± 4
C=C(N)C=C=N.CC([SiH3])ON | C/C(N)=C\C(=N)CC([SiH3])ON | 228 ± 3 | -139 ± 3
C=C(C)CC(=O)OP(=O)(O)O.N | CC(C)(N)CC(=O)OP(=O)(O)O | 239 ± 4 | -70 ± 4
C=P.O=C(CC(F)F)OP(=O)(O)O | O=C(CC(F)F)OP(O)(O)(O)C=P | 245 ± 4 | 75 ± 4